Calculated reactions, lowest barriers found (gas phase, no zero-point energy; reactants and products apart; closed-shell steps only)

From FC1=C2SN2S1.O=CC/C=C/O

| product | reaction energy (kcal/mol) | barrier (kcal/mol) |
|---|---|---|
| O=CC[C@@H](C=O)[C@]1(F)SN2S[C@H]21 | -75.7 ± 0.8 | 6.2 ± 0.8 |
| O=CC[C@@H](C=O)[C@]12SN1S[C@H]2F | -76.9 ± 0.8 | 8.9 ± 0.8 |
| O=C/C=C/[C@@H](O)[C@]1(F)SN2S[C@H]21 | -68.8 ± 0.8 | 11.5 ± 0.8 |
| O/C=C/C=C/O[C@@]1(F)SN2S[C@@H]21 | -58.1 ± 0.8 | 14.4 ± 0.8 |

From CCSC(C)C(=O)OC

| product | reaction energy (kcal/mol) | barrier (kcal/mol) |
|---|---|---|
| C/C=C(/O)OC.CC=S | +49.0 ± 0.6 | 55.9 ± 0.6 |
| CCS/C(C)=C(\O)OC | +20.6 ± 0.6 | 72.9 ± 0.6 |
| C=C.COC(=O)C(C)S | +25.9 ± 0.6 | 75.0 ± 0.6 |

From C=C(C)/C=N\N=C=CC

| product | reaction energy (kcal/mol) | barrier (kcal/mol) |
|---|---|---|
| C=C1C=NN(/C=C\C)C1 | -21.4 ± 0.6 | 55.0 ± 2.1 |

From C=N/N=C/COCC

| product | reaction energy (kcal/mol) | barrier (kcal/mol) |
|---|---|---|
| CCOCC1CN=N1 | +9.2 ± 0.6 | 45.0 ± 0.6 |
| C=CNN=C.CC=O | +8.3 ± 0.6 | 55.1 ± 0.6 |
| C=NN/C=C/OCC | +4.5 ± 0.6 | 65.4 ± 0.6 |
| CCO/C=C\N=N\C | +2.0 ± 0.6 | 97.0 ± 0.6 |

From C=N/C(C)=C/C.CC(=O)CSO

| product | reaction energy (kcal/mol) | barrier (kcal/mol) |
|---|---|---|
| CC1=NCO[C@@](C)(CSO)[C@H]1C | -29.8 ± 0.8 | 24.5 ± 0.8 |

From CCNC/C(Cl)=C/O

| product | reaction energy (kcal/mol) | barrier (kcal/mol) |
|---|---|---|
| C=C(Cl)CO.CC=N | +18.4 ± 0.6 | 53.0 ± 0.6 |
| C=C(Cl)C=O.CCN | +14.2 ± 0.6 | 59.5 ± 0.6 |
| CCNC=C=CO.Cl | +32.2 ± 0.6 | 68.5 ± 0.6 |
| CCNCC(Cl)C=O | -4.0 ± 0.6 | 72.6 ± 0.6 |
| CCN/C(=C/O)CCl | +0.9 ± 0.6 | 75.0 ± 0.6 |
| C=NCC.O/C=C\Cl | +22.6 ± 0.6 | 79.0 ± 0.6 |
| CCNC(Cl)/C=C/O | -1.0 ± 0.6 | 79.2 ± 0.6 |
| C.C=NC/C(Cl)=C/O | +19.8 ± 0.6 | 91.5 ± 2.1 |